Computed reactions, easiest found (gas phase, electronic energies; reactants and products apart; from a machine-learned potential, ±2 kJ/mol)

**C/C=C/S(C)(=O)=O.S**
→ CC(S)C=S(C)(=O)O: barrier 134 kJ/mol, ΔE +98 kJ/mol
→ CC(S)CS(C)(=O)=O: barrier 209 kJ/mol, ΔE -85 kJ/mol
→ C/C=C/S.CS(=O)O: barrier 261 kJ/mol, ΔE +33 kJ/mol